Computed reactions, easiest found (electronic energies, gas phase; products apart; closed-shell steps only)

Reactions of CC1(C)CC2(CCS1)CP2
1. CC1(C)C/C(=C\P)CCS1; Ea = 57 ± 2 kcal/mol   ΔE 3 ± 1 kcal/mol
2. CC1(C)CC(CP)=CCS1; Ea = 61 ± 1 kcal/mol   ΔE 3 ± 1 kcal/mol
3. C=C(C)CC1(CCS)CP1; Ea = 77 ± 1 kcal/mol   ΔE 21 ± 1 kcal/mol
4. CC(C)CC1(CC=S)CP1; Ea = 77 ± 2 kcal/mol   ΔE 21 ± 1 kcal/mol
Reactions of SC1(/C=C\Cl)CCC1
1. ClCC1SC12CCC2; Ea = 62 ± 1 kcal/mol   ΔE -6 ± 1 kcal/mol
2. CCCC(=S)/C=C\Cl; Ea = 69 ± 1 kcal/mol   ΔE -9 ± 1 kcal/mol
3. C=C(Cl)C1(S)CCC1; Ea = 87 ± 1 kcal/mol   ΔE -2 ± 1 kcal/mol
Reactions of CC1=NC1(C=O)C(O)O
1. CC1=NC1(C=O)C=O.O; Ea = 45 ± 1 kcal/mol   ΔE 12 ± 1 kcal/mol
2. CC#[N+]/C(=C/[O-])C(O)O; Ea = 46 ± 1 kcal/mol   ΔE 9 ± 1 kcal/mol
3. CC1=C(C=O)N1.O=CO; Ea = 52 ± 1 kcal/mol   ΔE 38 ± 1 kcal/mol
4. C=C1N2[C@@H](O)[C@@]12C(O)O; Ea = 57 ± 1 kcal/mol   ΔE 32 ± 1 kcal/mol
5. CC1N=C1C=O.O=CO; Ea = 66 ± 1 kcal/mol   ΔE 14 ± 1 kcal/mol
6. C=C=N/C(=C/O)C(O)O; Ea = 70 ± 1 kcal/mol   ΔE 6 ± 1 kcal/mol